[1,2] hydrogen shift: 12 computed examples (gas phase, no zero-point energy; closed-shell steps only; from a machine-learned potential)

reaction energy, barrier in kcal/mol
CN1CCN(C#CO)C1N>>CN1CC[N+](=C=C[O-])C1N  -10.9 ± 0.7  52.5 ± 0.7
CC(=N)C#C[C@H]1[C@@H]2CN12>>CC(=N)C#CC1[C-]2C[NH+]21  43.2 ± 0.6  53.5 ± 0.6
NC1=CC(=S)SC1>>NC1C=[S+]C([S-])=C1  53.1 ± 2.1  60.4 ± 0.5
CC1(BS)C=CN([SiH3])N1>>CC1(BS)C[C]N([SiH3])N1  26.4 ± 0.6  62.7 ± 0.6
CC(=C=NO)CC(=O)C(C)N>>C[C@@H](C#[N+]O)/C=C(\[O-])[C@H](C)N  53.2 ± 2.1  63.5 ± 0.8
CNNC(=O)O/C(C)=C\N>>CNNC(=O)OC(C)[C]N  29.7 ± 0.7  65.8 ± 0.7
CN1CC1(C)CNPF>>C[NH+]1[CH-]C1(C)CNPF  49.7 ± 0.6  66.6 ± 0.6
CCSC1=CC(N=N)OC=C1>>CC/[S+]=C1/C=CO/C(=N\[NH-])C1  23.3 ± 0.8  67.7 ± 2.1
C=CC1=NC(CCC)SC1>>C=C[C-]1CSC(CCC)=[NH+]1  33.2 ± 0.7  71.9 ± 0.7
CSc1ncco1>>CSC1=N[C]CO1  57.9 ± 0.5  75.0 ± 0.5
C=NOC(C)C(=O)CC>>[CH]NOC(C)C(=O)CC  40.3 ± 0.6  82.0 ± 0.6
CSc1ncco1>>CSc1[nH+][c-]co1  48.7 ± 0.5  90.7 ± 0.5